Reactions found by calculation (electronic energies, gas phase; relative to separate molecules)

CB(C)[C:2]#C[CH3:1].NO[C:3](Cl)=[S:4]>>CB(C)[C:2](=C=[CH2:1])[C:3](Cl)(ON)[SH:4]
broken C1–H5; formed C2–C3, H5–S4
Ea = 144 ± 3 kJ/mol   ΔE = -22 ± 3 kJ/mol

CB(C)[C:2]#[C:1]C.NO[C:3](=S)[Cl:4]>>CB(C)/[C:2](=[C:1](\C)[Cl:4])[C:3](=S)ON
broken C3–Cl4; formed C1–Cl4, C2–C3
Ea = 154 ± 3 kJ/mol   ΔE = -139 ± 3 kJ/mol

C[C:1]#[C:2][B:3](C)[CH3:4].S=C(Cl)O[NH2:5]>>C[CH:1](/[C:2](=[B:3]\C)[CH3:4])[NH:5]OC(=S)Cl
broken B3–C4, N5–H6; formed C1–N5, C1–H6, C2–C4
Ea = 250 ± 9 kJ/mol   ΔE = 19 ± 3 kJ/mol